Easiest reactions found, calculated (gas phase, no zero-point energy; products apart; closed-shell steps only; from a machine-learned potential)

From C=C[SiH3]

| product | barrier (kcal/mol) | reaction energy (kcal/mol) |
|---|---|---|
| C1C[SiH2]1 | 70.6 ± 2.0 | +7.9 ± 0.2 |
| CC=[SiH2] | 73.2 ± 0.2 | +17.9 ± 0.2 |
| C#C.[SiH4] | 96.2 ± 0.2 | +44.3 ± 0.2 |
| C1=C[SiH2]1.[H][H] | 97.7 ± 0.2 | +48.7 ± 0.2 |

* * *

From CC(C)(C)/C=C/P(=O)(O)O

| product | barrier (kcal/mol) | reaction energy (kcal/mol) |
|---|---|---|
| CC(C)(C)/C=C/P(=O)=O.O | 49.4 ± 0.7 | +39.7 ± 0.7 |
| CC1(C)CC1C=P(O)(O)O | 71.3 ± 0.7 | +49.4 ± 0.7 |

* * *

From CO/C=C/C1CO1

| product | barrier (kcal/mol) | reaction energy (kcal/mol) |
|---|---|---|
| COC1C=CCO1 | 44.2 ± 2.0 | -24.5 ± 0.3 |
| CO/C=C/CC=O | 47.7 ± 2.0 | -21.9 ± 0.3 |
| COC/C=C\C=O | 48.1 ± 0.4 | -18.7 ± 0.3 |
| CO/C=C/C(C)=O | 62.7 ± 2.1 | -33.0 ± 0.3 |

* * *

From NC/C=C/F

| product | barrier (kcal/mol) | reaction energy (kcal/mol) |
|---|---|---|
| N/C=C/CF | 67.9 ± 0.4 | -6.1 ± 0.3 |
| [NH3+]C/[C-]=C/F | 68.4 ± 0.3 | +65.7 ± 0.4 |
| N[C@@H]1C[C@H]1F | 74.6 ± 0.4 | +6.6 ± 0.3 |
| C#CCN.F | 76.7 ± 0.4 | +24.2 ± 0.4 |
| FCC1CN1 | 81.0 ± 0.4 | +9.8 ± 0.4 |

* * *

From Nc1ccc(/C=C/[SiH3])cc1

| product | barrier (kcal/mol) | reaction energy (kcal/mol) |
|---|---|---|
| NC1=C[C@@H]2C(=C[C@H]2[SiH3])C=C1 | 62.2 ± 0.7 | +47.0 ± 0.7 |
| Nc1ccc(C2C[SiH2]2)cc1 | 75.3 ± 0.7 | +13.2 ± 0.7 |
| N=C1C=CC(/C=C/[SiH3])=CC1 | 80.7 ± 0.7 | +27.0 ± 0.7 |

* * *

From C=CS(C)(=O)=O

| product | barrier (kcal/mol) | reaction energy (kcal/mol) |
|---|---|---|
| C=CS(=C)(=O)O | 62.3 ± 0.4 | +46.5 ± 0.4 |
| C=C=S(C)(=O)O | 65.5 ± 0.4 | +55.8 ± 0.4 |
| C#C.CS(=O)O | 66.9 ± 0.5 | +41.1 ± 0.4 |
| CC1CS1(=O)=O | 82.1 ± 2.0 | +14.8 ± 0.4 |
| CCC=S(=O)=O | 106.4 ± 0.5 | +12.7 ± 0.4 |

* * *

From C/C=C\c1ccncc1

| product | barrier (kcal/mol) | reaction energy (kcal/mol) |
|---|---|---|
| C=C/C=C1/C=CN=CC1 | 52.1 ± 0.6 | +26.6 ± 0.6 |
| c1cc(C2CC2)ccn1 | 70.1 ± 0.6 | +6.9 ± 0.6 |
| C=C[C@@H]1[C@H]2C=CN=C[C@@H]12 | 82.1 ± 2.1 | +37.7 ± 0.6 |

* * *

From CS/C=C/OS(=O)(=O)O

| product | barrier (kcal/mol) | reaction energy (kcal/mol) |
|---|---|---|
| CSC1COS(=O)(=O)O1 | 37.3 ± 0.6 | -7.3 ± 0.6 |